Calculated relative energies of isomers, kcal/mol (electronic energies, gas phase; best shapes found; machine-learned potential, ±0.7 kcal/mol)

isomer,energy
CC(=O)/N=C/C(O)CCO,0.0
CC(=O)N[C@@H]1O[C@H]1CCO,3.2
C/C(O)=N\[C@@H]1O[C@H]1CCO,17.1